Computed reactant, transition state and product (gas phase, no zero-point energy; machine-learned potential, ±6 kJ/mol)

C/C=C(\C)C(C)(CO)CS → CC[C@]1(C)SC[C@]1(C)CO

Start (Å)
C 0.1 -2.6 1.5
C 0.4 -1.5 0.5
C -0.3 -0.4 0.5
C -1.4 -0.0 1.4
C 0.1 0.7 -0.6
C -0.9 1.7 -0.8
C 1.4 1.4 -0.1
O 1.3 2.0 1.1
C 0.5 0.0 -1.9
S -0.9 -0.9 -2.7
H -0.9 -3.0 1.5
H 0.8 -3.5 1.4
H 0.2 -2.3 2.6
H 1.2 -1.8 -0.2
H -1.6 -0.8 2.1
H -1.1 0.9 2.0
H -2.3 0.2 0.9
H -0.6 2.5 -1.5
H -1.2 2.3 0.1
H -1.8 1.3 -1.2
H 2.2 0.6 0.0
H 1.8 2.1 -0.9
H 0.8 2.8 1.0
H 0.7 0.8 -2.7
H 1.3 -0.6 -1.9
H -1.0 -1.8 -1.8

Saddle point (Å), 205 kJ/mol above the start
C 0.0 -2.6 1.5
C 0.3 -1.6 0.3
C -0.4 -0.3 0.3
C -1.5 -0.1 1.2
C 0.1 0.7 -0.6
C -0.9 1.9 -0.8
C 1.5 1.3 -0.1
O 1.3 1.9 1.2
C 0.3 0.0 -2.0
S -1.0 -1.2 -2.3
H -1.0 -2.9 1.4
H 0.7 -3.4 1.4
H 0.2 -2.1 2.4
H 1.4 -1.4 0.2
H -2.1 -1.0 1.4
H -1.2 0.3 2.1
H -2.3 0.6 0.8
H -0.4 2.6 -1.5
H -1.1 2.4 0.1
H -1.8 1.5 -1.3
H 2.2 0.5 0.0
H 1.8 2.0 -0.8
H 0.9 2.7 1.1
H 0.3 0.8 -2.8
H 1.3 -0.5 -2.1
H -0.0 -2.0 -0.7

Product (Å), -31 kJ/mol from the start
C -0.3 -2.7 1.2
C 0.4 -1.4 0.7
C -0.6 -0.4 0.1
C -1.5 0.1 1.2
C 0.2 0.7 -0.7
C -0.6 2.0 -0.8
C 1.6 1.0 -0.3
O 1.8 1.5 1.0
C 0.0 0.0 -2.1
S -1.3 -1.0 -1.5
H -0.9 -3.1 0.5
H 0.5 -3.4 1.5
H -0.9 -2.5 2.1
H 1.0 -1.0 1.4
H -2.1 -0.8 1.5
H -1.0 0.5 2.0
H -2.2 0.8 0.8
H -0.1 2.7 -1.4
H -0.7 2.5 0.2
H -1.6 1.9 -1.1
H 2.2 0.1 -0.4
H 2.1 1.7 -1.1
H 1.4 2.4 1.0
H -0.2 0.7 -2.9
H 0.9 -0.6 -2.3
H 1.1 -1.7 -0.1

Bond lengths, start to saddle to product (Å; atoms in order): S10-H26 1.34, 2.04, 2.86; C2-H26 2.73, 1.17, 1.09; C3-S10 3.29, 2.79, 1.86